Isomers, calculated energies in kcal/mol (gas phase, no zero-point energy; best shapes found)

O=CCC(O)(O)c1ccncc1  0.0
O[C@@H]1C[C@](O)(c2ccncc2)O1  11.9 ± 0.8
C=COC1C=NC=CC1=C(O)O  44.8 ± 0.8

---

CC1=CC(N)=CC1  0.0
C=C(C)CC=C=N  27.9 ± 0.5
C=C(C)CC#CN  39.4 ± 0.5
CC1(C)CC1=C=N  41.5 ± 0.5
CC12CC(N)=C1C2  70.3 ± 0.5

---

CC1CCCO/C1=N\O  0.0
CC1=C(NO)OCCC1  12.1 ± 0.6
CC(C#[N+][O-])CCCO  24.4 ± 0.6
CC(=C=NO)CCCO  31.6 ± 0.6

---

NOCNC=O  0.0
NCONC=O  3.2 ± 0.4
OC1NCON1  8.7 ± 0.4
NOC/N=C/O  12.4 ± 0.4

---

OC(O)Cc1ccco1  0.0
OC(O)/C=C1/C=CCO1  16.4 ± 0.4
O[C@@H]1C[C@@H]2OC=C[C@H]2O1  31.9 ± 0.4
OC1(O)CC12C=CCO2  34.4 ± 0.4

---

CC1=C(C)C(Cl)=C(N)CO1  0.0
CC1=C(Cl)C(=N)COC1C  0.5 ± 0.7
CC1=C(C)C(Cl)C(=N)CO1  2.1 ± 0.7
C=C(N)/C(Cl)=C(/C)C(C)=O  3.7 ± 0.7
C=C1OCC(N)C(Cl)=C1C  4.4 ± 0.7
CC1=C(Cl)C(N)=COC1C  5.2 ± 0.7
CC1=C(Cl)[C@@H](N)[C@@H]2O[C@]12C  11.7 ± 0.7
CC1=C(C)[C-](Cl)C([NH3+])=CO1  64.5 ± 0.7

---

C[C@H](CO)[C@H](C)OC=N  0.0
C[C@@H]1CONCO[C@H]1C  37.7 ± 0.6
C=NOC[C@@H](C)[C@H](C)O  38.2 ± 0.6
C=C(C)C(C)OCNO  45.8 ± 0.7
C=CC(C)CONCO  48.0 ± 0.7

---

CCC(O)(OC(C)=O)N(C)C  0.0
CC(=O)CCC(O)(O)N(C)C  8.6 ± 0.8
C=C(O)CCC(O)(O)N(C)C  22.3 ± 0.8

---

NCOC(=O)C(=S)Cl  0.0
CNOC(=O)C(=S)Cl  40.2 ± 0.6
CNOC12O[S+]1[C-]2Cl  85.7 ± 0.6

---

CC(C)C1=CC(C)(C)SN=C1  0.0
CC(C)=CC(=C=NS)C(C)C  30.6 ± 2.1
CC(C)=C/C(=C\N=S)C(C)C  33.3 ± 2.1